Retro-[4+2] cycloaddition, calculated (electronic energies, gas phase; products apart; closed-shell steps only; machine-learned potential)

(barrier, reaction energy; kcal/mol)
S=C1CC(Cl)=C=CO1 | C#CC(=C)Cl.O=C=S | 23 ± 1 | -30 ± 1
CC1=C[C@@H]2C[C@@]1(C)O[C@H]2C | CC1=C(C)CC=C1.CC=O | 32 ± 1 | 13 ± 1
CN1CCC=NC1Cl | C=C/N=C/Cl.C=NC | 57 ± 1 | 41 ± 1
CC1=C=CNC(C)N1C | C#C/C(C)=N/C.CC=N | 29 ± 1 | 6 ± 1
CN1COON=C1C=S | C/N=C(\C=S)N=O.C=O | 11 ± 1 | -6 ± 2
CC1=C(O)CNCO1 | C=C(O)C(C)=O.C=N | 44 ± 1 | 13 ± 1